Calculated reactions and barriers (gas phase, electronic energies; products apart; closed-shell steps only; ±0.02 eV)

reactant: CNO[CH:3]([O:2][CH2:1]C)[Cl:4]
product: CNO[CH:3]=[O:2].C[CH2:1][Cl:4]
bonds: broken C1–O2, C3–Cl4; formed C1–Cl4
reaction energy: -0.28 eV
barrier: 2.42 eV

reactant: CCOC(Cl)[O:1][NH:2][CH3:3]
product: CCOC(Cl)[OH:1].[NH:2]=[CH2:3]
bonds: broken O1–N2, C3–H4; formed O1–H4
reaction energy: -0.87 eV
barrier: 2.49 eV

reactant: CNOC(Cl)[O:3][CH2:2][CH3:1]
product: CNOC(Cl)[OH:3].[CH2:1]=[CH2:2]
bonds: broken C1–H4, C2–O3; formed O3–H4
reaction energy: 0.77 eV
barrier: 2.95 eV

reactant: CCO[CH:1]([Cl:2])[O:3][NH:4][CH3:5]
product: CCO[CH:1]=[O:3].[ClH:2].[NH:4]=[CH2:5]
bonds: broken C1–Cl2, O3–N4, N4–H6, C5–H7; formed Cl2–H6, N4–H7
reaction energy: -1.01 eV
barrier: 3.02 eV